Computed reactions, easiest found (gas phase, electronic energies; relative to separate molecules; products apart, ions in contact; from a machine-learned potential, ±0.7 kcal/mol)

C=C=C(C)[Si](C)(CC)CO

| product | barrier (kcal/mol) | reaction energy (kcal/mol) | kind |
|---|---|---|---|
| CC[Si]1(C)COC(C)=C1C | 51.9 | -27.7 |  |
| C=C1OC[Si@](C)(CC)[C@@H]1C | 56.2 | -18.5 |  |
| C=C1OC[Si@](C)(CC)[C@H]1C | 56.3 | -18.6 |  |
| C/C=[Si](/C)CO.CC#CC | 59.3 | 53.5 |  |
| C=C=C(C)[Si](O)(CC)CC | 69.5 | -38.8 |  |
| C=C=C(C)[Si](C)(O)CCC | 69.9 | -41.7 |  |

* * *

CN(C)CBr.[CH2-][S+](C)C

| product | barrier (kcal/mol) | reaction energy (kcal/mol) | kind |
|---|---|---|---|
| C[S+](C)C.[Br-].[CH]N(C)C | 27.7 | -0.3 | loss of bromide |
| C=NC.CC[S+](C)C.[Br-] | 32.8 | -23.4 | loss of bromide |